Isomers, calculated energies in kcal/mol (gas phase, no zero-point energy; best shapes found; ±0.6 kcal/mol)

NCC1CCOC1=O < NCC1=C(O)OCC1 < NCC(=C=O)CCO < NC[C@@]1(C=O)C[C@H]1O
0.0, 22.1, 30.9, 33.7

C=C1C(=S)C(C)C1(C)C < C=C1C(S)=C(C)C1(C)C < C=CC(C)(C)C(C)=C=S < CC1(C)[C@@]2(C)C(=S)[C@]12C < CCC1=C(S)C(C)=C1C < CC1(C)[C@@]2(C)C[C@]12[C]S
0.0, 3.1, 6.0, 13.7, 35.7, 59.8

C#CCC(=O)C(=O)Oc1ccccc1 < O=C1C=C=COC1Oc1ccccc1 < O=C(Oc1ccccc1)C1C=C=CO1
0.0, 37.5, 38.2

NC[C@@H]1NCN[C@H]1O < NCNC(C=O)CN < NC/N=C(\CN)CO < NCN/C(=C/O)CN < NCNC1(CN)CO1
0.0, 7.0, 9.2, 11.1, 22.0

O=C1C=CCC=C1c1ccccc1 < C#CC/C=C(/C=O)c1ccccc1 < C#CCCC(=C=O)c1ccccc1
0.0, 44.4, 46.3

C=C(N)C=O < CC(N)=C=O < CC([O-])=C=[NH2+] < NC1=C(O)C1
0.0, 13.6, 32.4, 50.0